Calculated reaction path (electronic energies, gas phase; machine-learned potential, ±2 kJ/mol)

CC(=O)OC(=S)CO → CC(=O)SC(=O)CO ([1,3] shift of a group)

14
reactant, positions in Å
C -1.6 -1.7 -0.7
C -1.3 -0.3 -1.1
O -1.6 0.3 -2.1
O -0.7 0.5 -0.0
C 0.6 0.5 0.0
S 1.6 -0.3 -0.9
C 1.1 1.4 1.1
O 2.5 1.4 1.3
H -1.9 -2.3 -1.5
H -2.3 -1.7 0.1
H -0.7 -2.1 -0.3
H 0.7 2.4 0.9
H 0.6 1.0 2.1
H 2.9 0.9 0.6

14
transition state, 67 kJ/mol above the reactant
C -1.5 -1.8 -0.6
C -1.1 -0.5 -1.3
O -1.6 0.1 -2.1
O -0.9 0.6 0.2
C 0.4 0.6 0.2
S 1.1 -0.3 -1.0
C 1.1 1.4 1.2
O 2.5 1.2 1.2
H -1.3 -2.5 -1.4
H -2.5 -1.8 -0.4
H -0.8 -2.0 0.2
H 0.9 2.5 1.0
H 0.8 1.2 2.2
H 2.8 1.2 0.3

14
product, -12 kJ/mol relative to the reactant
C -2.0 -1.0 -0.9
C -0.9 -0.6 -1.7
O -0.8 -0.7 -2.9
O -0.6 0.1 1.3
C 0.4 0.3 0.7
S 0.7 -0.1 -1.0
C 1.6 0.8 1.4
O 2.7 1.0 0.6
H -1.7 -1.7 -0.1
H -2.8 -1.4 -1.5
H -2.4 -0.1 -0.3
H 1.3 1.7 1.9
H 1.9 0.1 2.2
H 2.6 1.8 0.0

Changing bonds at start, saddle and product (Å; atoms numbered as listed): C2–O4 1.43, 1.86, 3.16; C2–S6 2.94, 2.28, 1.82


CO/C(OC(N)Cl)=C(\N)Br → COC(=O)C(N)Br.N=CCl

18
reactant, positions in Å
C -1.5 1.2 -1.4
O -0.7 1.1 -0.1
C 0.3 0.2 -0.2
O 0.0 -1.0 -0.6
C -0.8 -1.8 0.3
N -0.1 -2.2 1.5
Cl -1.4 -3.2 -0.6
C 1.5 0.6 0.2
N 1.8 1.9 0.7
Br 2.9 -0.6 0.3
H -1.9 0.3 -1.7
H -2.2 2.0 -1.2
H -0.8 1.6 -2.2
H -1.6 -1.2 0.6
H 0.8 -2.7 1.2
H 0.2 -1.4 2.1
H 2.6 2.3 0.3
H 1.0 2.5 0.6

18
transition state, 116 kJ/mol above the reactant
C -1.7 1.4 -1.2
O -0.5 1.4 -0.3
C 0.3 0.4 -0.5
O 0.0 -0.6 -1.2
C -0.7 -2.1 0.2
N 0.1 -1.8 1.2
Cl -0.6 -3.5 -0.7
C 1.4 0.4 0.4
N 1.7 1.5 1.3
Br 2.9 -0.7 0.0
H -2.3 0.5 -1.0
H -2.2 2.3 -0.9
H -1.4 1.4 -2.2
H -1.7 -1.6 0.1
H 0.9 -2.5 1.3
H 0.5 -0.8 1.2
H 2.6 1.9 1.0
H 0.9 2.1 1.2

18
product, -102 kJ/mol relative to the reactant
C -1.1 2.2 -2.0
O -0.3 1.9 -0.8
C -0.3 0.6 -0.4
O -1.0 -0.2 -0.8
C -0.1 -3.1 0.4
N 0.2 -2.8 1.6
Cl 0.0 -4.7 -0.2
C 0.6 0.4 0.8
N 0.7 1.5 1.6
Br 2.4 -0.1 -0.2
H -2.1 2.0 -1.7
H -0.9 3.2 -2.2
H -0.8 1.5 -2.8
H -0.5 -2.4 -0.3
H 0.6 -3.6 2.1
H 0.4 -0.5 1.3
H 1.0 2.4 1.1
H 1.4 1.4 2.4

Bond lengths, start to saddle to product (Å; atoms in order): O4–C5 1.44, 2.19, 3.29; N6–H16 1.01, 1.12, 2.33; C8–H16 3.07, 1.69, 1.08


C=CC(=S)OCBr → BrCOC1=CCS1 (ring closure (ring of 4))

12
reactant, positions in Å
C 1.5 -1.9 0.9
C 0.5 -1.4 0.2
C 0.2 0.1 0.2
S 1.0 1.3 0.9
O -0.9 0.3 -0.6
C -1.3 1.6 -0.7
Br -2.9 1.6 -1.8
H 2.2 -1.2 1.4
H 1.7 -3.0 0.9
H -0.2 -2.0 -0.4
H -0.6 2.2 -1.2
H -1.6 2.0 0.3

12
transition state, 161 kJ/mol above the reactant
C 1.7 -1.5 0.6
C 0.3 -1.5 0.1
C -0.0 -0.2 0.1
S 1.4 0.8 0.3
O -1.3 0.2 -0.1
C -1.5 1.6 -0.4
Br -2.6 1.8 -1.9
H 1.8 -1.2 1.6
H 2.4 -2.2 0.2
H -0.2 -2.3 -0.4
H -0.5 2.1 -0.6
H -2.0 2.1 0.5

12
product, 51 kJ/mol relative to the reactant
C 1.7 -1.3 0.1
C 0.2 -1.5 0.1
C -0.2 -0.2 0.3
S 1.4 0.5 0.3
O -1.4 0.3 0.5
C -1.5 1.6 -0.1
Br -1.7 1.6 -2.0
H 2.2 -1.7 1.0
H 2.2 -1.5 -0.8
H -0.4 -2.4 0.1
H -0.6 2.2 0.1
H -2.4 2.0 0.3

Bond lengths, start to saddle to product (Å; atoms in order): C1–S4 3.18, 2.38, 1.85